Easiest reactions found, calculated (electronic energies, gas phase; reactants and products apart)

From COCN=C=C/C=C\O

| product | barrier (eV) | reaction energy (eV) | kind |
|---|---|---|---|
| COC/N=C/C=C\C=O | 1.23 ± 0.03 | -0.56 ± 0.03 | [1,5] hydrogen shift |
| COC/N=C\C=C/C=O | 1.29 ± 0.03 | -0.42 ± 0.03 | [1,5] hydrogen shift |
| COC/N=C1/CC1C=O | 1.69 ± 0.03 | 0.24 ± 0.03 |  |
| C=N/C=C/C=C\O.C=O | 1.92 ± 0.03 | 0.15 ± 0.03 | loss of formaldehyde |

* * *

From CC(C)=CNS

| product | barrier (eV) | reaction energy (eV) | kind |
|---|---|---|---|
| CC(C)(S)C=N | 1.94 ± 0.09 | -0.65 ± 0.02 | [1,3] shift of a group |
| CC(C)/C=N/S | 2.77 ± 0.02 | -0.22 ± 0.02 | [1,3] hydrogen shift |
| C=C(C)CNS | 3.40 ± 0.02 | 0.12 ± 0.02 | [1,3] hydrogen shift |

* * *

From C#CPOC.C=CC/C=C/Cl

| product | barrier (eV) | reaction energy (eV) | kind |
|---|---|---|---|
| COP=C=CC(C)C/C=C/Cl | 1.18 ± 0.04 | -1.33 ± 0.03 | addition |

* * *

From C[C@@H]1SC(S)=CS[C@H]1Br

| product | barrier (eV) | reaction energy (eV) | kind |
|---|---|---|---|
| CC1[SH+]C([S-])=CSC1Br | 1.85 ± 0.03 | 1.58 ± 0.03 | [1,3] hydrogen shift |
| C[C@@H]1SC(=S)CS[C@H]1Br | 2.28 ± 0.03 | -0.18 ± 0.03 |  |
| C=CC(Br)SCC(=S)S | 2.35 ± 0.03 | 0.73 ± 0.03 |  |
| C/C(=C\Br)SC(S)C=S | 3.24 ± 0.03 | 1.02 ± 0.03 |  |

* * *

From C/C=C(\F)C#CON(C)C=N

| product | barrier (eV) | reaction energy (eV) | kind |
|---|---|---|---|
| C/C=C(\F)C(=C=O)N(C)C=N | 0.58 ± 0.09 | -2.87 ± 0.03 | [1,3] shift of a group |

* * *

From C=C1CC/C1=N\C(C)=N/ON

| product | barrier (eV) | reaction energy (eV) | kind |
|---|---|---|---|
| C=C1CC/C1=N\C(C)=N/[NH2+][O-] | 1.27 ± 0.09 | 0.15 ± 0.03 | [1,2] shift of a group |